Calculated reactions, lowest barriers found (electronic energies, gas phase; reactants and products apart; closed-shell steps only)

reaction, barrier, reaction energy (kJ/mol)
CN1C=CCOOC1(F)CO >> C/N=C/CC=O.O=C(F)CO  129 ± 9  -239 ± 3
CN1C=CCOOC1(F)CO >> CN1C=CCO1.O=C(F)CO  165 ± 9  -82 ± 3
CN1C=CCOOC1(F)CO >> CN1[C@H]2CCOO[C@]1(F)CO2  194 ± 3  -31 ± 3
C=CN(CN)OC(C)Br >> C/C=N\CN.CC(=O)Br  150 ± 3  -133 ± 3
C=CN(CN)OC(C)Br >> CC=O.NC/N=C\CBr  156 ± 3  -78 ± 3
C=CN(CN)OC(C)Br >> C/C=N\OC(C)Br.C=N  189 ± 3  47 ± 3
C=CN(CN)OC(C)Br >> C=CNOC(C)Br.C=N  257 ± 3  104 ± 3
C=CN(CN)OC(C)Br >> C=CNCN.CC(=O)Br  264 ± 9  -126 ± 3
C/C(C=O)=C\N.C/N=N\C#CCl >> C[N-]N=C=C(Cl)O/C=C(/C)C=[NH2+]  91 ± 4  86 ± 4
C/C(C=O)=C\N.C/N=N\C#CCl >> C=NN(C#CCl)C(O)/C(C)=C/N  116 ± 4  -63 ± 4
C/C(C=O)=C\N.C/N=N\C#CCl >> C=NN(C#CCl)C(C)(C=O)CN  179 ± 4  -62 ± 4
C=C([C@H](C)Cl)[C@@H]1C=C[C@@H]([SiH3])C1 >> C=C(C1=CC=CC1)C(C)Cl.[SiH4]  224 ± 4  87 ± 3
C=C([C@H](C)Cl)[C@@H]1C=C[C@@H]([SiH3])C1 >> C[C@H](Cl)[C@H]1C[C@@H]2C=C([SiH3])C[C@H]12  247 ± 3  -13 ± 3
C=C([C@H](C)Cl)[C@@H]1C=C[C@@H]([SiH3])C1 >> C=CC(C)Cl.[SiH3]C1=CC=CC1  344 ± 3  73 ± 3
C=C([C@H](C)Cl)[C@@H]1C=C[C@@H]([SiH3])C1 >> C[C@H](Cl)C1=C[C@H]2C[C@@H]1C[C@@H]2[SiH3]  451 ± 4  -39 ± 3
N=C(CO)C(O)(F)[SiH3] >> N=C(CO)C(O)[SiH2]F  91 ± 3  -192 ± 2
N=C(CO)C(O)(F)[SiH3] >> F.N=C(CO)C(=O)[SiH3]  182 ± 2  37 ± 2
N=C(CO)C(O)(F)[SiH3] >> N=C1CO[SiH2]C1(O)F.[H][H]  189 ± 2  -21 ± 2
N=C(CO)C(O)(F)[SiH3] >> F.N=C(CO)C(O)=[SiH2]  272 ± 2  127 ± 2
N=C(CO)C(O)(F)[SiH3] >> OC[C@H]1N[SiH2][C@]1(O)F  316 ± 2  -54 ± 2
CC(=C=C[SiH3])C#N >> CC1(C#N)C=C1[SiH3]  288 ± 2  69 ± 2
CC(=C=C[SiH3])C#N >> C=C(C#N)/C=C\[SiH3]  298 ± 2  -31 ± 2
CC(=C=C[SiH3])C#N >> CC(=C=N)C#C[SiH3]  322 ± 2  80 ± 2
CS[C@H](C)C[C@@](C)(O)SC >> CS.CSC(C)CC(C)=O  200 ± 3  40 ± 3
CS[C@H](C)C[C@@](C)(O)SC >> C=CCC(C)(O)SC.CS  298 ± 3  94 ± 3
CS[C@H](C)C[C@@](C)(O)SC >> CS/C(C)=C/C(C)SC.O  311 ± 3  54 ± 3
CS[C@H](C)C[C@@](C)(O)SC >> C=C(CC(C)SC)SC.O  314 ± 3  59 ± 3
CS[C@H](C)C[C@@](C)(O)SC >> C.CSC(=O)CC(C)SC  364 ± 3  -1 ± 3
CS[C@H](C)C[C@@](C)(O)SC >> CSC(C)=O.CSC(C)C  374 ± 3  8 ± 3
C=C(Br)CC1(SC)NN1 >> C=C(Br)C/C(=[NH+]\[NH-])SC  188 ± 3  13 ± 3
C=C(Br)CC1(SC)NN1 >> C=C(Br)CNC(=N)SC  202 ± 3  -164 ± 3
C=C(Br)CC1(SC)NN1 >> C=C(C)Br.CSC1=NN1  233 ± 3  122 ± 3
C=C(Br)CC1(SC)NN1 >> C=C(Br)CC1=NN1.CS  275 ± 3  133 ± 3
C=C(Br)CC1(SC)NN1 >> Br.C=C=CC1(SC)NN1  288 ± 3  131 ± 3
C=C(Br)CC1(SC)NN1 >> Br.C#CCC1(SC)NN1  305 ± 3  135 ± 3
C=C(Br)CC1(SC)NN1 >> CS[C@]12C[C@](C)(Br)N1N2  340 ± 3  -1 ± 3
C/C(=C(\O)F)C(C)CO >> CC(=C=O)C(C)CO.F  198 ± 3  33 ± 3
C/C(=C(\O)F)C(C)CO >> C[C@@H](C(=O)F)[C@H](C)CO  252 ± 3  -100 ± 3
C/C(=C(\O)F)C(C)CO >> C=C(C)/C(C)=C(/O)F.O  303 ± 3  33 ± 3
C=C(O)C(N)(F)C(C)=S >> C=C(S)C(N)(F)C(C)=O  212 ± 3  -33 ± 3
C=C(O)C(N)(F)C(C)=S >> C=C(O)C(N)(F)C(=C)S  276 ± 3  22 ± 3
CC=C=C(C)NC >> C/C=C/C(C)=N/C  193 ± 2  -76 ± 2
CC=C=C(C)NC >> C=N.CC#CCC  213 ± 2  78 ± 2
CC=C=C(C)NC >> C.C#C/C(C)=N/C  350 ± 2  84 ± 2
CC=C=C(C)NC >> C.C=CC#CNC  408 ± 2  106 ± 2
ClC#CSC1CO1 >> O=CCC(Cl)=C=S  175 ± 2  -173 ± 2
ClC#CSC1CO1 >> C=COC(Cl)=C=S  216 ± 2  -75 ± 2
ClC#CSC1CO1 >> O=CCSC#CCl  224 ± 9  -97 ± 2
ClC#CSC1CO1 >> S=C=C(Cl)C1CO1  233 ± 2  -82 ± 2